Loss of hydrogen bromide: 10 computed examples (gas phase, no zero-point energy; products apart; closed-shell steps only; ±0.6 kcal/mol)

(reaction energy, barrier; kcal/mol)
C=C(C)OC(C)(C)Br>>Br.C=C(C)OC(=C)C  20.8  32.1
CCC(F)(Br)/C=C\O>>Br.C/C=C(F)/C=C\O  16.2  42.7
CC(Br)(C#CBr)C1CCC1>>Br.C=C(C#CBr)C1CCC1  19.6  44.6
S=C1CCC(Br)OC1=S>>Br.S=C1CC=COC1=S  17.9  47.7
O=NC(F)(Br)C1=CCC1>>Br.O=N/C(F)=C1\C=CC1  15.5  48.4
CC[C@]1(Br)CC[C@]1(C)F>>Br.C/C=C1\CCC1(C)F  23.7  52.5
CC[C@]1(Br)CC[C@]1(C)F>>Br.CCC1=CCC1(C)F  25.9  55.5
O=N/C(=C\CCl)CBr>>Br.C=C(/C=C/Cl)N=O  18.8  56.3
CC(C)(Cl)/C=C/CCBr>>Br.C=C/C=C/C(C)(C)Cl  17.3  58.1
CC/C(Br)=C(/F)Br>>Br.CC=C=C(F)Br  33.5  75.5